Calculated reactions, lowest barriers found (gas phase, no zero-point energy; relative to the pair in contact; products in contact; closed-shell steps only; from a machine-learned potential)

**C=[N+]([O-])[O-].COCF**
1. CC[N+](=O)[O-].[O-]CF; ΔE -68 ± 2 kJ/mol   activation energy 131 ± 2 kJ/mol
2. C=[N+]([O-])OCOC.[F-]; ΔE 60 ± 2 kJ/mol   activation energy 133 ± 2 kJ/mol
3. COCC[N+](=O)[O-].[F-]; ΔE -47 ± 2 kJ/mol   activation energy 137 ± 2 kJ/mol
4. C=O.C=[N+]([O-])OC.[F-]; ΔE 81 ± 2 kJ/mol   activation energy 140 ± 2 kJ/mol
5. O=N[O-].[CH2-][O+](C)CF; ΔE 287 ± 2 kJ/mol   activation energy 365 ± 9 kJ/mol

**O.[C-]#C**
1. [CH-]=CO; ΔE 33 ± 1 kJ/mol   activation energy 124 ± 1 kJ/mol

**C=C(S)CC=O.[SH-]**
1. S[C-]1COC(S)C1; ΔE 144 ± 2 kJ/mol   activation energy 154 ± 2 kJ/mol

**O=C(COc1ccccc1)OO.[Cl-]**
1. O=C(Cl)COC1(OO)C=CC=C[CH-]1; ΔE 213 ± 4 kJ/mol   activation energy 325 ± 4 kJ/mol

**C=C=[C-]C#CC.F**
1. C=C(F)C=C=[C-]C; ΔE -22 ± 2 kJ/mol   activation energy 77 ± 2 kJ/mol